Lowest calculated barriers found (gas phase, electronic energies; reactants and products apart)

{"reactant": "CCC(CC)(OC)C(O)OC", "reactions_ev": [{"product": "CCC(C=O)(CC)OC.CO", "barrier": 1.93, "reaction_energy": 0.48, "error": 0.02, "type": "loss of methanol"}, {"product": "C/C=C(\\CC)C(O)OC.CO", "barrier": 3.02, "reaction_energy": 0.56, "error": 0.02, "type": "loss of methanol"}, {"product": "C/C=C(\\CC)OC.COCO", "barrier": 4.85, "reaction_energy": 0.81, "error": 0.02}]}


{"reactant": "CPC1=C(C)NO1.N#C/N=C\\CCl", "reactions_ev": [{"product": "CP[C@@]12ON[C@]1(C)N(C#N)[C@@H]2CCl", "barrier": 0.79, "reaction_energy": -0.85, "error": 0.04, "type": "[2+2] cycloaddition"}, {"product": "CPC1(N(C#N)CCCl)ON=C1C", "barrier": 1.2, "reaction_energy": -1.42, "error": 0.04, "type": "addition"}]}